Calculated relative energies of isomers, eV (gas phase, electronic energies; best shapes found; ±0.03 eV)

isomer,energy
BC[C@H]1[C@H](CCl)NC[C@]1(C)F,0.00
BC[C@@H](/C=C\Cl)[C@@](C)(F)CN,0.48
BC[C@H]1[C@H](CCl)C[C@]1(F)CN,0.49